Computed reactions, easiest found (gas phase, no zero-point energy; reactants and products apart; from a machine-learned potential, ±0.8 kcal/mol)

reactant: C=NC#CNN.CC(S)(Cl)CN
product: CC(=S)CN.NNC#CNCCl
barrier: 21.3 kcal/mol
reaction energy: 0.5 kcal/mol

reactant: C=NC#CNN.CC(S)(Cl)CN
product: CN(C#CNN)SC(C)(Cl)CN
barrier: 83.4 kcal/mol
reaction energy: -8.9 kcal/mol